Easiest calculated reactions found for C#CCCl, by partner (gas phase, no zero-point energy; relative to separate molecules; products in contact; closed-shell steps only; from a machine-learned potential)

barrier and reaction energy in kJ/mol
hydrogen fluoride → C=C(F)CCl   200 ± 1   -119 ± 2
methylborane → C=C(BC)CCl   -10 ± 2   -223 ± 2
vinyl alcohol → C=C(CCl)CC=O   107 ± 2   -204 ± 2
water → O/C=C/CCl   208 ± 2   -129 ± 1
pyrrole → ClCC1=C[C@@H]2C=C[C@H]1N2   118 ± 3   -35 ± 3
1-methoxybutadiene → COC1C=CCC=C1CCl   93 ± 3   -244 ± 3
ozone → ClCC1=COOO1   30 ± 2   -267 ± 2
nitrone → CN1CC=C(CCl)O1   43 ± 2   -206 ± 2
hydrazine → C#CC[NH2+]N.[Cl-]   201 ± 2   -52 ± 2
isoprene → CC1=CCC(CCl)=CC1   96 ± 3   -266 ± 3
phosphaethene → CPC=C=CCl   58 ± 2   -138 ± 2